Isomers, calculated energies in kcal/mol (gas phase, no zero-point energy; best shapes found)

isomer,energy
CC1(O)COC1=S,0.0
CC1(CO)OC1=S,12.0 ± 0.5
C[C@]12CO[C@@]1(S)O2,30.9 ± 0.5
C=[O+]/C([S-])=C(/C)O,36.4 ± 2.1